Loss of ethane: 10 computed examples (electronic energies, gas phase; products apart; closed-shell steps only)

barrier, reaction energy in kJ/mol
CCC1(O)C=CPOC1>>CC.OC1=CC=POC1  288 ± 3  56 ± 3
CCC(O)(CF)SC>>CC.CSC(=O)CF  385 ± 2  24 ± 2
CCC(CC)NC(C)=O>>CC.CC/C=N/C(C)=O  404 ± 3  119 ± 3
CCS(=O)(=O)O>>CC.O=S(=O)=O  300 ± 2  113 ± 2
CCC(S)CN>>CC.NCC=S  379 ± 2  96 ± 2
CCOCOC(O)CC>>CC.CCC(O)OC=O  385 ± 8  -49 ± 2
CCC(N)(S)S>>CC.NC(=S)S  318 ± 2  10 ± 2
CC[C@@H]1C[C@@H](N)[C@H](C)CN1>>CC.C[C@@H]1CN=CC[C@H]1N  467 ± 3  70 ± 3
CCOCOC(O)CC>>CC.CCOCOC=O  356 ± 2  6 ± 2
CC[C@@](C)(SN)[C@@H](C)S>>C/C(S)=C(\C)SN.CC  467 ± 3  82 ± 3